Computed activation energies (gas phase, electronic energies; relative to separate molecules)

Reactant: C=C(C)C1(F)OC(P)=[O+][BH-]1C
Product: C=C(C)[C@]1(F)O[C@H](P)OB1C
Barrier: 38 ± 1 kcal/mol

Reactant: C=C(C)C1(F)OC(P)=[O+][BH-]1C
Product: CBOC1(P)CC(C)=C(F)O1
Barrier: 46 ± 1 kcal/mol

Reactant: C=C(C)C1(F)OC(P)=[O+][BH-]1C
Product: CBOC(=P)OC(F)=C(C)C
Barrier: 52 ± 1 kcal/mol

Reactant: C=C(C)C1(F)OC(P)=[O+][BH-]1C
Product: C=C1CC2(P)OC1(F)[BH-](C)[OH+]2
Barrier: 90 ± 1 kcal/mol

Reactant: C=C(C)C1(F)OC(P)=[O+][BH-]1C
Product: C.C#CC1(F)OC(P)=[O+][BH-]1C
Barrier: 119 ± 1 kcal/mol

Reactant: CCC(N)(SOC)C1=CC1
Product: CCC(=N)C1=CC1.C[OH+][S-]
Barrier: 41 ± 1 kcal/mol

Reactant: CCC(N)(SOC)C1=CC1
Product: CCC(=N)C1=CC1.COS
Barrier: 43 ± 2 kcal/mol

Reactant: CCC(N)(SOC)C1=CC1
Product: C=C.COSC(N)=C1CC1
Barrier: 52 ± 1 kcal/mol

Reactant: CCC(N)(SOC)C1=CC1
Product: CCC1(SOC)NC12CC2
Barrier: 77 ± 1 kcal/mol

Reactant: CCC(N)(SOC)C1=CC1
Product: CC.COSC(=N)C1=CC1
Barrier: 106 ± 1 kcal/mol

Reactant: C/N=N/C(C)Br.OCOCS
Product: C/N=N/C(C)Br.C=O.OCS
Barrier: 39 ± 1 kcal/mol

Reactant: CCB(O)C(C)(C#CCl)N=O
Product: CCB(O)/[N+]([O-])=C(\C)C#CCl
Barrier: 16 ± 1 kcal/mol

Reactant: CCB(O)C(C)(C#CCl)N=O
Product: CCB(O)O/N=C(/C)C#CCl
Barrier: 18 ± 1 kcal/mol

Reactant: CCB(O)C(C)(C#CCl)N=O
Product: C=C(C#CCl)N=O.CCBO
Barrier: 54 ± 1 kcal/mol